Addition, calculated barrier and reaction energy (electronic energies, gas phase; relative to separate molecules; closed-shell steps only; from a machine-learned potential)

(barrier, reaction energy; kcal/mol)
C1=CONC1.COC1CCN1 → CO[C@H]1CCN1[C@H]1CCNO1: 46.9 ± 0.8, -27.9 ± 0.8
C=C(S)S.CN1NC=C1P → CN1NCC1(P)CC(=S)S: 13.5 ± 0.8, -29.8 ± 0.7
C=CC(=O)O.N/C(Cl)=C(\F)Cl → N=C(Cl)C(F)(Cl)CCC(=O)O: 16.6 ± 0.8, -36.3 ± 0.8
CN(N)C(=O)O.OC#C[SiH3] → NN(CC([SiH3])[C]O)C(=O)O: 55.5 ± 2.1, +4.9 ± 0.7
C=C(N)PF.CC(C)C(N)S → CC(C)[C@H](S)NC[C@H](N)PF: 86.6 ± 0.8, -11.7 ± 0.8
C=CC(=O)O.N/C(Cl)=C(\F)Cl → C[C@H](C(=O)O)[C@](F)(Cl)C(=N)Cl: 27.0 ± 0.8, -35.2 ± 0.8
C#CSCCO.C=NCNOC → C=C(C/N=C/NOC)SCCO: 30.6 ± 0.8, -45.0 ± 0.8
CPCC1CO1.C[C@H]1C[C@@H]1C=O → C[C@H]1C[C@@H]1COP(C)C[C@@H]1CO1: 57.1 ± 0.8, -21.3 ± 0.8
C=CNC(C)=S.N=CCl → C=C/N=C(/C)SC(N)Cl: 36.6 ± 0.6, -4.2 ± 0.6
CNC1=NCS1.N#CCC(=N)Cl → CN(C1=NCS1)C(N)(Cl)CC#N: 45.1 ± 0.8, -16.6 ± 0.8